Computed reactions and their energies (gas phase, electronic energies; relative to the pair in contact; products in contact; machine-learned potential, ±0.8 kcal/mol)

From CSC(=O)Cc1ccc(Cl)cc1.C[O-]
* CO.[CH2-]SC(=O)Cc1ccc(Cl)cc1, energy change -1.0 kcal/mol  (hydrogen transfer between molecules)
* COC.O=C([S-])Cc1ccc(Cl)cc1, energy change -32.0 kcal/mol  (substitution at carbon)
From CSC(=O)COC(C)=O.[BH4-]
* B.CC(=O)[O-].CSC(C)=O, energy change -2.9 kcal/mol
* B.C.CC(=O)OCC(=O)[S-], energy change -5.0 kcal/mol  (loss of methane)
* BOCC(=O)SC.C[C-]=O.[H][H], energy change 46.8 kcal/mol  (loss of hydrogen)
From CC#CCC(=O)SC.[CH2-]C#N
* CC#CCC([O-])(CC#N)SC, energy change -22.2 kcal/mol  (addition)
* CSC(=O)C/[C-]=C(/C)CC#N, energy change -10.7 kcal/mol  (addition)
* CC#N.[CH2-]SC(=O)CC#CC, energy change 8.7 kcal/mol  (hydrogen transfer between molecules)